Calculated relative energies of isomers, kcal/mol (electronic energies, gas phase; best shapes found)

| isomer | energy |
|---|---|
| CCCSC(=O)CS | 0.0 |
| O=C(CS)CCCS | 6.8 ± 0.6 |
| CCCSC1(O)CS1 | 18.9 ± 0.6 |
| CCCS/C(O)=C\S | 19.4 ± 0.6 |

---

| isomer | energy |
|---|---|
| CS(=O)CC(=O)SCCl | 0.0 |
| CS(=O)/C=C(\O)SCCl | 9.3 ± 0.6 |
| CS(=O)CC(=S)OCCl | 11.8 ± 0.6 |
| C[S+](O)/C=C(\[O-])SCCl | 14.1 ± 0.6 |
| [CH2-][S+](C)OC(=O)SCCl | 15.1 ± 0.6 |
| C[S+](O)/C=C(/[O-])SCCl | 16.8 ± 0.7 |
| [CH2-][S+](O)CC(=O)SCCl | 28.6 ± 0.6 |

---

| isomer | energy |
|---|---|
| C/C=C1/OCC1(C)N | 0.0 |
| C/C(O)=C1/CC1(C)N | 5.3 ± 0.6 |
| CC#CC(C)(N)CO | 5.4 ± 0.6 |
| C/C=C1/NC1(C)CO | 11.8 ± 0.6 |
| C[C@H]1OC[C@@]2(C)[NH2+][C-]12 | 37.8 ± 0.6 |
| CC1=[C-]C(C)(CO)[NH2+]1 | 55.1 ± 0.6 |
| C=C=[C-]C(C)([NH3+])CO | 58.5 ± 0.6 |

---

| isomer | energy |
|---|---|
| CCC1(CC)C=C(C)SCC1 | 0.0 |
| C/C=C(/C=C(/C)SCC)CC | 19.6 ± 0.8 |
| C=CC(CC)(CC)CC(C)=S | 22.9 ± 0.8 |

---

| isomer | energy |
|---|---|
| CBN(C=N)CS(C)(=O)=O | 0.0 |
| C[BH2-]N(C#[NH+])CS(C)(=O)=O | 45.6 ± 0.8 |
| C[BH-]1N(C#[NH+])CS1(C)(=O)O | 80.9 ± 0.8 |
| C=S1(=O)C[NH+]([BH2-]C)C(=N)O1 | 82.4 ± 0.8 |

---

| isomer | energy |
|---|---|
| FC1=C(/C=C2/CCCO2)CC1 | 0.0 |
| CCC(F)C#CC1=CCCO1 | 13.5 ± 0.8 |
| FC1CCC1=C=C1CCCO1 | 19.5 ± 0.8 |
| FC1CC/C1=C\[C-]1CCC=[O+]1 | 43.2 ± 2.1 |
| CCCOC#CC1=CCC1F | 44.6 ± 0.8 |

---

| isomer | energy |
|---|---|
| COC(O)=C=CCl | 0.0 |
| COC(Cl)=C=CO | 3.0 ± 0.5 |
| COC#CC(O)Cl | 12.9 ± 0.5 |
| CO[C]/C(Cl)=C\O | 24.8 ± 0.5 |

---

| isomer | energy |
|---|---|
| C=CC(C=C)=C(C)C=O | 0.0 |
| C=C=C(C=C)C(C)C=O | 14.7 ± 0.4 |
| C=C=C=CCCC(C)=O | 18.2 ± 0.4 |
| C=C=C(C=C)C(=C)CO | 27.1 ± 0.4 |
| C=C1CC=C1C1(C)CO1 | 29.5 ± 0.4 |
| C#C/C(C=C)=C(\C)OC | 29.9 ± 0.4 |
| C=CC#CCOC(=C)C | 31.4 ± 0.4 |
| C#C/C(=C\C)C1(C)CO1 | 32.5 ± 0.4 |
| C=C=C(C=C)C1(C)CO1 | 34.9 ± 0.4 |

---

| isomer | energy |
|---|---|
| CC1(C)CS/C(=C/c2ccc(F)cc2)O1 | 0.0 |
| C=C(C)CSC(=O)Cc1ccc(F)cc1 | 0.5 ± 1.1 |
| C=C(C)COC(=S)Cc1ccc(F)cc1 | 14.4 ± 1.1 |

---

| isomer | energy |
|---|---|
| COCCCC(=O)O | 0.0 |
| COC(=O)CCCO | 0.2 ± 0.3 |
| COC1(O)CCCO1 | 9.0 ± 0.3 |